Isomers, calculated energies in kcal/mol (gas phase, no zero-point energy; best shapes found; machine-learned potential)

| isomer | energy |
|---|---|
| CC1(C)NCSC1(C)C | 0.0 |
| CC1CSCNC1(C)C | 0.8 ± 0.6 |
| CC(C)C(C)(C)SC=N | 10.3 ± 0.6 |
| C=NC(C)(C)C(C)(C)S | 18.2 ± 0.6 |
| C=C(C)C(C)(C)NCS | 22.6 ± 0.6 |

| isomer | energy |
|---|---|
| CC1CCCC1=O | 0.0 |
| CC[C@H]1C(=O)[C@@H]1C | 40.8 ± 0.3 |
| C[C@@H]1[C@H]2CC[C@@]12O | 45.1 ± 0.3 |

| isomer | energy |
|---|---|
| NCC1(O)C/C(=C/O)PN1 | 0.0 |
| NC[C@@H]1C/C(=P/N)[C@@H](O)O1 | 0.7 ± 0.7 |
| NC[C@@H]1C/C(=P\N)[C@@H](O)O1 | 1.8 ± 0.7 |
| NCC(=O)C/C(=C/O)PN | 3.8 ± 0.7 |
| NCC(=O)C/C(=C/O)[P-][NH3+] | 26.2 ± 0.7 |

| isomer | energy |
|---|---|
| [O-]C#CC1=C[NH+]=CC1O | 0.0 |
| O=CC#C[C@@H]1N[C@@H]1C=O | 5.2 ± 0.7 |
| O=C=C=C=CN/C=C\O | 10.0 ± 0.7 |
| O=C=C=C1[C@@H](O)[C@H]2N[C@@H]12 | 16.2 ± 0.7 |
| O=C=C[C@]12[C@@H](O)[C@@H]3[C@H]1N32 | 19.7 ± 0.7 |

| isomer | energy |
|---|---|
| C/N=C1/CC(CN)CO1 | 0.0 |
| C=C(CN)C/C(O)=N/C | 8.9 ± 0.6 |
| CNC1(O)CC(=CN)C1 | 21.8 ± 0.6 |
| C=N[C@@]1(O)C[C@]1(C)CN | 24.8 ± 0.6 |

| isomer | energy |
|---|---|
| C[C@@H]1BS[C@](S)(CCF)C1 | 0.0 |
| CC(BS)/C=C(\S)CCF | 14.8 ± 0.7 |
| CC(BS)CC(=S)CCF | 14.9 ± 0.7 |
| C/C=C(/[BH2-]S)C(=[SH+])CCF | 61.3 ± 0.7 |